Calculated reaction energies (gas phase, no zero-point energy; products apart; ±3 kJ/mol)

product, reaction energy (kJ/mol)

**C=C(N=O)N(N)C(C)OC**
C/C(N=O)=N\N.C=COC	34
C=C(N=O)NN.C=COC	75
CO[C@H]1CC[C@@H](N=O)N1N	-58

**CCC1NOC(C)=C=C1[SiH3]**
CC(=O)C#C[SiH3].CCC=N	-167

**CO/C(C)=C/CPC**
C=CC(C)OC.C=P	143
CC#CCPC.CO	128